Computed reactions and barriers (gas phase, electronic energies; products apart; ±0.8 kcal/mol)

reactant: C/N=C1/CC[C@@H](C)[C@@:1](F)([SH:2])[O:3]1
product: C/N=C(/CCC(C)[C:1](F)=[S:2])[OH:3]
bonds: broken C1–O3, S2–H4; formed O3–H4
barrier: 41.6 kcal/mol
reaction energy: +5.3 kcal/mol

reactant: C/N=C1/CC[C@@H](C)[C@@:1]([F:2])([SH:3])O1
product: C/N=C1/CCC(C)[C:1](=[S:3])O1.[FH:2]
bonds: broken C1–F2, S3–H4; formed F2–H4
barrier: 41.9 kcal/mol
reaction energy: +8.1 kcal/mol

reactant: C/N=C1/CC[C@@H:1](C)[C@@:2](F)([SH:3])O1
product: C/N=C(/CC[CH2:1]C)O[C:2](F)=[S:3]
bonds: broken C1–C2, S3–H4; formed C1–H4
barrier: 82.2 kcal/mol
reaction energy: +15.6 kcal/mol